Calculated reactions, lowest barriers found (electronic energies, gas phase; products apart)

**CN(C)C/N=C\CF**
- C=N/C=C\F.CNC: barrier 165 ± 2 kJ/mol, energy change 93 ± 2 kJ/mol  (loss of dimethylamine)
- C=NC.C=NCCF: barrier 218 ± 2 kJ/mol, energy change 63 ± 2 kJ/mol
- C=C/N=C/N(C)C.F: barrier 293 ± 3 kJ/mol, energy change -30 ± 2 kJ/mol  (loss of hydrogen fluoride)
- C=C=NCN(C)C.F: barrier 336 ± 2 kJ/mol, energy change 50 ± 2 kJ/mol  (loss of hydrogen fluoride)
**C/N=C/S**
- CNC=S: barrier 117 ± 1 kJ/mol, energy change -49 ± 1 kJ/mol  ([1,3] hydrogen shift)
**C=CC/C=N\COC(C)=O**
- C=CCC(N=C)OC(C)=O: barrier 148 ± 3 kJ/mol, energy change -9 ± 3 kJ/mol  ([3,3] sigmatropic shift)
- C=CC/C=N\COC(=C)O: barrier 315 ± 3 kJ/mol, energy change 114 ± 3 kJ/mol  ([1,3] hydrogen shift)
- C=C=O.C=CC/C=N\CO: barrier 317 ± 3 kJ/mol, energy change 165 ± 3 kJ/mol  (loss of ketene)
- C#C.C=CNCOC(C)=O: barrier 318 ± 3 kJ/mol, energy change 146 ± 3 kJ/mol  (loss of acetylene)